Calculated reactions, lowest barriers found (electronic energies, gas phase; ±0.6 kcal/mol)

C=C/N=C1\CNC(C)O1
→ C=C/N=C(/O)C/N=C/C: barrier 38.0 kcal/mol; ΔE 6.0 kcal/mol
→ C[C@H]1NC[C@]2(CC=N2)O1: barrier 40.1 kcal/mol; ΔE 11.5 kcal/mol  (ring closure (ring of 4))
→ C=CNCC(=O)NC=C: barrier 48.4 kcal/mol; ΔE -4.7 kcal/mol
→ C=C/N=C(/O)CNC=C: barrier 53.8 kcal/mol; ΔE 10.4 kcal/mol
→ C/C=N/C1=CNC(C)O1: barrier 65.0 kcal/mol; ΔE 5.0 kcal/mol  ([1,5] hydrogen shift)